Calculated reactions, lowest barriers found (electronic energies, gas phase; reactants and products apart; machine-learned potential, ±0.7 kcal/mol)

**C=[N+](C)[O-].O=C(O)CCS**
- CN(O)CSCCC(=O)O: ΔE = -18.4 kcal/mol; Ea = 10.1 kcal/mol  (addition)
- C=NC.O=C(O)CCSO: ΔE = -21.8 kcal/mol; Ea = 49.3 kcal/mol
- C=NC.O=[SH]CCC(=O)O: ΔE = -8.2 kcal/mol; Ea = 52.4 kcal/mol  (substitution at oxygen)
- CN(CS)OCCC(=O)O: ΔE = -13.3 kcal/mol; Ea = 56.4 kcal/mol
**CC(C)=C1N2C(=O)C12C**
- CC(C)=C=C(C)N=C=O: ΔE = -34.7 kcal/mol; Ea = 28.7 kcal/mol
- CC(C)=C=NC(C)=C=O: ΔE = -11.7 kcal/mol; Ea = 31.5 kcal/mol
- C=C1C(=O)NC1=C(C)C: ΔE = -36.8 kcal/mol; Ea = 61.3 kcal/mol
- CC1(C)O[C@]23N4[C@@]2(C)[C@]413: ΔE = 64.8 kcal/mol; Ea = 84.3 kcal/mol